Computed barriers and reaction energies (electronic energies, gas phase; products apart; from a machine-learned potential)

O=C(Br)[C@@H]1O[C@@H:1]2[O:2][N:3]2C1=[S:4] → O=C(Br)C(O[CH:1]=[O:2])C1=[N:3][S:4]1 (rearrangement): broken C1–N3, O2–N3; formed N3–S4; ΔE -24.7 ± 0.8 kcal/mol; activation energy 17.1 ± 0.7 kcal/mol

Br[C:2]([C@@H]1O[C@@H]2[O:3][N:4]2C1=[S:5])=[O:1] → Br[C@:2]12[C@@H]3O[C@H]([O:3]1)[N:4]=C3[S:5][O:1]2 (rearrangement): broken O3–N4; formed O1–S5, C2–O3; ΔE -1.4 ± 0.7 kcal/mol; activation energy 36.9 ± 2.1 kcal/mol

O=[C:1]([Br:2])[C@@H:3]1O[C@@H]2ON2C1=S → O=[C:1]=[C:3]1OC2ON2C1=S.[BrH:2] (loss of hydrogen bromide): broken C1–Br2, C3–H4; formed Br2–H4; ΔE +29.3 ± 0.7 kcal/mol; activation energy 50.2 ± 0.7 kcal/mol

O=C(Br)[C@@H:1]1O[C@@H]2ON2C1=[S:2] → O=C(Br)[C:1]1=C([SH:2])N2OC2O1 ([1,3] hydrogen shift): broken C1–H3; formed S2–H3; ΔE -1.9 ± 0.7 kcal/mol; activation energy 59.7 ± 0.7 kcal/mol